Easiest calculated reactions found for N#CC1CO1, by partner (gas phase, no zero-point energy; relative to separate molecules; machine-learned potential, ±2 kJ/mol)

- hydrogen bromide → N=C(Br)C1CO1 (barrier 137 kJ/mol, reaction energy -37 kJ/mol)
- silane → [SiH3]/N=C/C1CO1 (barrier 204 kJ/mol, reaction energy -104 kJ/mol)
- isoprene → CC1=CCN=C(C2CO2)C1 (barrier 113 kJ/mol, reaction energy -119 kJ/mol)
- phosphoric acid → N=C(OP(=O)(O)O)C1CO1 (barrier 64 kJ/mol, reaction energy -53 kJ/mol)